Easiest reactions found, calculated (electronic energies, gas phase; reactants and products apart; closed-shell steps only; machine-learned potential)

reaction, barrier, reaction energy (eV)
C=NCC1CC1.O=CO>>OC(O)C/N=C/C1CC1,1.86 ± 0.03,-0.42 ± 0.03
C=NCC1CC1.O=CO>>OCOC/N=C/C1CC1,2.04 ± 0.03,0.15 ± 0.03
C=NCC1CC1.O=CO>>C=NCC1(C=O)CC1.O,3.13 ± 0.03,0.16 ± 0.03
C=NCC1CC1.O=CO>>C=NCC1(C(O)O)CC1,3.29 ± 0.03,-0.15 ± 0.03
CC(C)(C)C/N=C\Cl>>Cl.[C-]#[N+]CC(C)(C)C,1.58 ± 0.03,0.73 ± 0.02
CC(C)(C)C/N=C\Cl>>C=C(C)C.C=NCCl,2.63 ± 0.02,1.26 ± 0.02
CC(C)(C)C/N=C\Cl>>C#N.CC(C)(C)CCl,2.79 ± 0.02,0.30 ± 0.02
CC(C)(C)C/N=C\Cl>>CC1(C)CC=NC1.Cl,2.80 ± 0.02,0.12 ± 0.02
CC(C)(C)C/N=C\Cl>>C=NCC(C)(C)CCl,3.46 ± 0.02,0.23 ± 0.02
C/N=C\c1cccs1.O=COO>>C/N=C\C(=O)/C=C\C=S.O=CO,1.11 ± 0.04,-1.31 ± 0.04
FC(F)C1C=COC=C1>>F.FC=C1C=COC=C1,2.96 ± 0.03,0.55 ± 0.03
FC(F)C1C=COC=C1>>FC(F)C1C=CO[C]C1,3.18 ± 0.03,2.31 ± 0.03
FC(F)C1C=COC=C1>>C#C.O=C/C=C\C(F)F,3.31 ± 0.03,2.27 ± 0.03
FC(F)C1C=COC=C1>>O=C[C@H]1C=C[C@H]1C(F)F,3.98 ± 0.03,0.79 ± 0.03
FC(F)C1C=COC=C1>>C#CC(CC=O)C(F)F,4.69 ± 0.03,1.02 ± 0.03
C/N=C/S(C)(=O)=O.CP(C)C>>CN(C=S(C)(=O)O)CP(C)C,3.62 ± 0.03,1.26 ± 0.03
C#CC1CCC1.COCC1OP1>>C=C(C1CCC1)P1OC1COC,1.08 ± 0.04,-1.89 ± 0.04
CCN([S+]=O)/C(N)=C\[O-]>>CCN1S(=O)C1(N)C=O,0.99 ± 0.09,0.21 ± 0.03
CCN([S+]=O)/C(N)=C\[O-]>>CCOS/N=C(/N)C=O,2.65 ± 0.03,-0.13 ± 0.03
CC1CCBO1.Cc1ososc1C>>Cc1sosoc1CB1CCC(C)O1.[H][H],2.37 ± 0.04,0.09 ± 0.04